Calculated reactions (gas phase, electronic energies; relative to separate molecules; machine-learned potential)

COC(C)(Cl)CPC

| product | barrier (kcal/mol) |
|---|---|
| C=C(CPC)OC.Cl | 34 ± 1 |
| C=C(Cl)CPC.CO | 74 ± 1 |
| C=O.CPCC(C)Cl | 87 ± 2 |
| C=C(Cl)OC.CPC | 112 ± 1 |

* * *

O=C(F)C1CNC1=O

| product | barrier (kcal/mol) |
|---|---|
| C=[NH+]/C([O-])=C\C(=O)F | 48 ± 1 |
| C=CC(=O)F.N=C=O | 49 ± 1 |
| C=N.O=C=CC(=O)F | 63 ± 1 |
| F.O=C=C1CNC1=O | 64 ± 1 |
| O=C(F)C1CN=C1O | 66 ± 1 |
| O=C(F)C1=C(O)NC1 | 80 ± 1 |

* * *

C=CC(C)(F)OC(O)O

| product | barrier (kcal/mol) |
|---|---|
| C=CC(C)(O)F.O=CO | 38 ± 1 |
| C=CC(C)(F)OC=O.O | 43 ± 1 |
| C/C=C(/C)F.O=C(O)O | 52 ± 1 |
| C/C=C(\C)F.O=C(O)O | 52 ± 1 |
| C[C@@H]1O[C@H](O)O[C@@]1(C)F | 57 ± 1 |
| C[C@@H]1O[C@H](O)O[C@]1(C)F | 58 ± 1 |
| C/C(F)=C\CO.O=CO | 61 ± 1 |

* * *

BrC=C1CCC1.O=C(Cl)C(O)Br

| product | barrier (kcal/mol) |
|---|---|
| O[C@@H](Br)[C@@](O)(Cl)[C@H](Br)C1=CCC1 | 34 ± 1 |
| BrC(Br)C1CCC1.O=CC(=O)Cl | 43 ± 1 |
| O=C(Cl)[C@@H](Br)O[C@@H](Br)C1CCC1 | 51 ± 1 |